Isomers, calculated energies in kcal/mol (gas phase, no zero-point energy; best shapes found; from a machine-learned potential, ±0.6 kcal/mol)

isomer,energy
CCC(C)C(=O)/C(C)=P\N,0
C=C(PN)C(=O)C(C)CC,12
CC[C@@H](C)C(=O)[C@@]1(C)NP1,18

isomer,energy
CC/C(C=O)=C(\C)N,0
CCC(C=O)C(C)=N,9
CC/C(=C/O)C(C)=N,14
C=C(N)/C(=C\O)CC,15

isomer,energy
N[C@@H]1CCO[C@@H]1F,0
NC1(F)CCOC1,1
C=CC(N)(F)CO,8
COCCC(=N)F,13
CCOCC(=N)F,13

isomer,energy
C=C1C(C)=N[C@@H](S)[C@@H]1C,0
C=C(CC)/C(C)=N\C=S,18
C=C1C(C)=[NH+][C@@H]([S-])[C@@H]1C,21

isomer,energy
CSC1=CNP=CC1,0
CSC1=CN=PCC1,3
CSC1(C)C=NP=C1,5
CS[C@@]12C=NP[C@@H]1C2,12
CS[C@@]12CN=P[C@@H]1C2,14
CS[C@@]12C=[NH+][P-][C@@H]1C2,25

isomer,energy
C/C(CCC=O)=N\S,0
C/C(C/C=C\O)=N\S,6
CC(C)(C=C=O)NS,10
C[C@@]1(NS)C[C@@H]1C=O,13
C[C@@]12C[C@@H]1[C@@H](O)SN2,14
C=C(C/C=C/O)NS,17

isomer,energy
C[Si@@H]1O[C@H](N)OC1(C)C,0
C[SiH](N)C(C)(C)OC=O,0
C[Si@@H]1O[C@@H](N)OC1(C)C,1
C[SiH2]C(C)(C)OC(N)=O,11
C[SiH2]C(C)(C)OC(=N)O,34

isomer,energy
Nc1no[nH][nH]o1,0
N=[NH+]O/N=C(/N)[O-],3
N=c1[nH]o[nH][nH]o1,21

isomer,energy
C=Cc1nc(=C)c(=C)[pH]1,0
C=C1P=C2CCN2C1=C,11
C=C1PC2=CCN2C1=C,28
C=C=C1CC2CN=C2P1,36
C=C1[P-]C2=CC[NH+]2C1=C,54
C=C1N2C=C[C@@]23P[C@@]13C,56
C=C=C1CC2CN1C2=P,57

isomer,energy
C=CCC1=C(C)CN(C)O1,0
C=C/C=C/C(=C)CN(C)O,8
C=C/C=C\C(=C)CN(C)O,12
C/C(CN(C)O)=C1\C=CC1,19
C=CC=C=C(C)CN(C)O,22